Computed reactions and their energies (gas phase, electronic energies; products apart; closed-shell steps only; machine-learned potential, ±0.6 kcal/mol)

Reactions of CC/C(CO)=N/CC#N
→ C#N.C=N/C(=C\O)CC: ΔE = +18.7 kcal/mol
→ CCC1(NCC#N)CO1: ΔE = +10.7 kcal/mol
→ CCC1=NCC(=N)C1O: ΔE = -7.9 kcal/mol
→ C=O.CC/C=N/CC#N: ΔE = +17.7 kcal/mol